Lowest calculated barriers found (gas phase, electronic energies; reactants and products apart; closed-shell steps only; machine-learned potential)

**CC(CO)(CCl)CSN**

| product | barrier (kJ/mol) | reaction energy (kJ/mol) | kind |
|---|---|---|---|
| CC(Cl)(CCO)CSN | 295 ± 3 | 0 ± 3 |  |
| C=O.CC(CCl)CSN | 408 ± 3 | 82 ± 3 | loss of formaldehyde |

**C/C(N)=C\O.S[C@]1(Br)C[C@@H]1Cl**

| product | barrier (kJ/mol) | reaction energy (kJ/mol) | kind |
|---|---|---|---|
| C[C@@H](N)[C@@H](O)S[C@]1(Br)C[C@@H]1Cl | 132 ± 3 | -101 ± 3 | addition |

**CN=C=C1SC1C**

| product | barrier (kJ/mol) | reaction energy (kJ/mol) | kind |
|---|---|---|---|
| C/C=C1/S/C1=N\C | 103 ± 9 | -40 ± 2 | [1,3] shift of a group |
| CN=C=C=C(C)S | 213 ± 9 | 0 ± 2 |  |
| CN=C=CC(C)=S | 232 ± 2 | -81 ± 2 |  |
| C=NC#CC(C)S | 238 ± 2 | 19 ± 2 |  |
| CN[C]C1=C(C)S1 | 334 ± 2 | 159 ± 2 | [1,4] hydrogen shift |

**CC(C)(C)/C(N)=N/CS**

| product | barrier (kJ/mol) | reaction energy (kJ/mol) | kind |
|---|---|---|---|
| CC(C)(C)/C(N)=[NH+]/C[S-] | 130 ± 3 | 41 ± 3 | [1,3] hydrogen shift |
| C=NC(=N)C(C)(C)C.S | 137 ± 3 | 103 ± 3 | loss of hydrogen sulfide |
| CC1(C)CC1(N)NCS | 300 ± 3 | 101 ± 3 |  |

**CC#CC#CO.FC=C=CBr**

| product | barrier (kJ/mol) | reaction energy (kJ/mol) | kind |
|---|---|---|---|
| CC#CC(=C=O)C(F)/C=C/Br | 69 ± 3 | -289 ± 3 | addition |

**CO[C@H]1CC[C@@]2(CO2)C(=O)O1**

| product | barrier (kJ/mol) | reaction energy (kJ/mol) | kind |
|---|---|---|---|
| CO[C@H]1CC[C@H](C=O)C(=O)O1 | 242 ± 9 | -92 ± 2 |  |
| COC1CC=C(CO)C(=O)O1 | 258 ± 2 | -66 ± 2 |  |
| CO[C@@H]1OC(=O)[C@]2(CO)C[C@H]12 | 306 ± 2 | -38 ± 2 |  |
| CO[C@H]1CC[C@@]2(CO2)O1.[C-]#[O+] | 412 ± 2 | 57 ± 2 | loss of carbon monoxide |